Reactions found by calculation (gas phase, electronic energies; reactants and products apart; closed-shell steps only)

reactant: C1C[SiH2]C([CH3:1])=[N:2]C1
product: C1C[SiH2]C(=[CH2:1])[NH:2]C1
bonds: broken C1–H3; formed N2–H3
reaction energy: 2.6 ± 0.5 kcal/mol
barrier: 63.4 ± 0.5 kcal/mol

reactant: C[C:1]1=N[CH2:2][CH2:3][CH2:4][SiH2]1
product: C[CH:1](N=[CH2:2])[SiH2][CH:4]=[CH2:3]
bonds: broken C2–C3, C4–H5; formed C1–H5
reaction energy: 22.8 ± 0.5 kcal/mol
barrier: 84.1 ± 0.5 kcal/mol

reactant: ClC1=[CH:3]C[N:4]=N1.Cl[P:1]1C[CH2:2]1
product: ClC1=N[N:4]2C[CH:3]1[P:1](Cl)C[CH2:2]2
bonds: broken P1–C2; formed P1–C3, C2–N4
reaction energy: -33.9 ± 0.7 kcal/mol
barrier: 44.4 ± 0.7 kcal/mol

reactant: ClC1=[CH:3]C[N:4]=N1.Cl[P:1]1C[CH2:2]1
product: ClC1=N[N:4]2C[CH:3]1[CH2:2]C[P:1]2Cl
bonds: broken P1–C2; formed P1–N4, C2–C3
reaction energy: -40.7 ± 0.7 kcal/mol
barrier: 47.5 ± 0.8 kcal/mol

reactant: ClC1=CC[N:3]=[N:4]1.Cl[P:1]1C[CH2:2]1
product: ClC1=CC[N:3]2[CH2:2]C[P:1](Cl)[N:4]12
bonds: broken P1–C2; formed P1–N4, C2–N3
reaction energy: -33.1 ± 0.7 kcal/mol
barrier: 48.4 ± 2.1 kcal/mol

reactant: ClC1=[CH:2]C[N:3]=N1.ClP1C[CH2:1]1
product: ClC1=N[N:3]([CH:1]2CP2Cl)C[CH2:2]1
bonds: broken C1–H4; formed C1–N3, H4–C2
reaction energy: -22.2 ± 0.7 kcal/mol
barrier: 56.0 ± 0.7 kcal/mol

reactant: CN[C@H](C)C[C@:1](N)([F:2])[CH:3](C)C
product: CNC(C)C[C:1](N)=[C:3](C)C.[FH:2]
bonds: broken C1–F2, C3–H4; formed F2–H4
reaction energy: 15.8 ± 0.8 kcal/mol
barrier: 43.6 ± 0.8 kcal/mol

reactant: CN[C@H](C)C[C@:1](C(C)C)([NH2:2])[F:3]
product: CNC(C)C[C:1](C(C)C)=[NH:2].[FH:3]
bonds: broken C1–F3, N2–H4; formed F3–H4
reaction energy: 14.6 ± 0.8 kcal/mol
barrier: 44.2 ± 0.8 kcal/mol

reactant: CN[C@H](C)C[C@@:1](F)([NH2:2])[CH:3](C)C
product: CNC(C)C[C:1](F)=[NH:2].C[CH2:3]C
bonds: broken C1–C3, N2–H4; formed C3–H4
reaction energy: 16.3 ± 0.8 kcal/mol
barrier: 103.1 ± 0.8 kcal/mol

reactant: CN[C@H:1]([CH3:2])[CH2:3][C@](N)(F)C(C)C
product: CN/[CH:1]=[CH:3]/C(N)(F)C(C)C.[CH4:2]
bonds: broken C1–C2, C3–H4; formed C2–H4
reaction energy: 19.6 ± 0.8 kcal/mol
barrier: 105.9 ± 0.8 kcal/mol

reactant: CC(C)[CH:1]([CH3:2])[O:3]C#[N:4]
product: C(=[O:3])=[NH:4].CC(C)[CH:1]=[CH2:2]
bonds: broken C1–O3, C2–H5; formed N4–H5
reaction energy: -2.9 ± 0.6 kcal/mol
barrier: 33.7 ± 0.6 kcal/mol

reactant: CC(C)[CH:1]([CH3:2])[O:3]C#N
product: CC(C)[CH:1]=[CH2:2].N#C[OH:3]
bonds: broken C1–O3, C2–H4; formed O3–H4
reaction energy: 21.7 ± 0.6 kcal/mol
barrier: 51.7 ± 0.6 kcal/mol

reactant: CC(O[C:2]#[N:3])C(C)[CH3:1]
product: C[C@@H]1[C@@H](C)O[C:2](=[NH:3])[CH2:1]1
bonds: broken C1–H4; formed C1–C2, N3–H4
reaction energy: -20.1 ± 0.6 kcal/mol
barrier: 83.0 ± 0.6 kcal/mol

reactant: CCN(C=[CH2:2])C(=N)C=[CH2:1]
product: CC[N+]1=C[CH2:2][CH2:1]C=C1[NH-]
bonds: formed C1–C2
reaction energy: 21.6 ± 0.6 kcal/mol
barrier: 44.8 ± 0.7 kcal/mol

reactant: C=C[C:1](=[NH:2])[N:3](C=[CH2:4])CC
product: C=C[C:1]#[N:2].CC/[N:3]=C/[CH3:4]
bonds: broken C1–N3, N2–H5; formed C4–H5
reaction energy: 8.4 ± 0.6 kcal/mol
barrier: 48.1 ± 0.6 kcal/mol

reactant: C=CC(=N)[N:1](C=[CH2:2])[CH2:3][CH3:4]
product: C=CC(=N)/[N:1]=C/[CH3:2].[CH2:3]=[CH2:4]
bonds: broken N1–C3, C4–H5; formed C2–H5
reaction energy: 21.7 ± 0.6 kcal/mol
barrier: 60.7 ± 0.6 kcal/mol

reactant: C=[CH:1]C(=N)N(C=[CH2:2])CC
product: C=[C:1]=C([NH-])/[N+](=C\[CH3:2])CC
bonds: broken C1–H3; formed C2–H3
reaction energy: 57.8 ± 0.6 kcal/mol
barrier: 62.1 ± 0.7 kcal/mol

reactant: C=CC(=N)[N:1](C=[CH2:2])[CH2:3][CH3:4]
product: C=CC(=N)/[N:1]=C\[CH3:2].[CH2:3]=[CH2:4]
bonds: broken N1–C3, C4–H5; formed C2–H5
reaction energy: 22.7 ± 0.6 kcal/mol
barrier: 71.4 ± 0.6 kcal/mol

reactant: CCN(C(=N)C=[CH2:1])[CH:2]=[CH2:3]
product: CCN1C(=N)C=[CH:1][CH:2]1[CH3:3]
bonds: broken C1–H4; formed C1–C2, C3–H4
reaction energy: -22.4 ± 0.6 kcal/mol
barrier: 81.7 ± 0.7 kcal/mol

reactant: C[NH:1]/C(NN)=C(\N=[O:2])NO
product: C/[N:1]=C(NN)/C(=N\[OH:2])NO
bonds: broken N1–H3; formed O2–H3
reaction energy: -1.7 ± 0.7 kcal/mol
barrier: 4.3 ± 0.7 kcal/mol

reactant: CN/C(=C(\N=O)[NH:2][OH:3])[NH:1]N
product: CN/C(C(N=O)=[NH:2])=[N:1]\N.[OH2:3]
bonds: broken N1–H4, N2–O3; formed O3–H4
reaction energy: -14.3 ± 2.1 kcal/mol
barrier: 17.2 ± 0.7 kcal/mol

reactant: C/C(=C\Br)C[c:1]1ccn[nH:2]1
product: C/C(=C\Br)C[CH:1]1C=CN=[N:2]1
bonds: broken N2–H3; formed C1–H3
reaction energy: 29.9 ± 0.7 kcal/mol
barrier: 56.9 ± 0.7 kcal/mol

reactant: C/[C:1](Cc1ccn[nH:3]1)=[CH:2]\Br
product: C[C@@H:1]1Cc2ccn[n:3]2[C@H:2]1Br
bonds: broken N3–H4; formed C1–H4, C2–N3
reaction energy: -11.6 ± 0.7 kcal/mol
barrier: 81.0 ± 2.1 kcal/mol

reactant: C/[C:1](Cc1[cH:3]cn[nH:4]1)=[CH:2]\Br
product: C[C@H:1]1CC2=[N:4]N=C[C@@H:3]2[C@@H:2]1Br
bonds: broken N4–H5; formed C1–H5, C2–C3
reaction energy: 14.2 ± 0.7 kcal/mol
barrier: 85.6 ± 2.1 kcal/mol

reactant: Br/C=[C:2](\[CH3:1])[CH2:3]c1[nH]nc[cH:4]1
product: BrC=[C:2]=[CH2:1].C1=NNC(=[CH2:3])[CH2:4]1
bonds: broken C1–H5, C2–C3; formed C4–H5
reaction energy: 66.9 ± 0.7 kcal/mol
barrier: 86.7 ± 0.7 kcal/mol

reactant: C/C(=C\Br)Cc1c[cH:1][n:2][nH:3]1
product: C/C(=C\Br)CC(C=[C:1]=[NH:2])=[NH:3]
bonds: broken C1–H4, N2–N3; formed N2–H4
reaction energy: 24.8 ± 0.7 kcal/mol
barrier: 90.1 ± 0.7 kcal/mol

reactant: C[B:3]1C=[C:4]1CF.C[C:1]#[C:2]C
product: C[C:1]1=[C:2](C)[B:3](C)C=[C:4]1CF
bonds: broken B3–C4; formed C1–C4, C2–B3
reaction energy: -53.7 ± 0.7 kcal/mol
barrier: 17.3 ± 0.7 kcal/mol

reactant: C[C:1]#[C:2]C.FCC1=C[B:4]1[CH3:3]
product: C[C:1](=[C:2](C)[CH3:3])[B:4]1C=C1CF
bonds: broken C3–B4; formed C1–B4, C2–C3
reaction energy: -32.5 ± 0.7 kcal/mol
barrier: 47.3 ± 0.7 kcal/mol